Calculated barriers (gas phase, electronic energies; closed-shell steps only)

reaction, barrier (kcal/mol)
C#C/C=C\CS>>C=C=CC1CS1,41.6 ± 0.5
C#C/C=C\CS>>C=C=C/C=C/S,49.2 ± 0.5
C#C/C=C\CS>>C=CC=C=CS,50.0 ± 0.5
C#C/C=C\CS>>C#CCC1CS1,58.6 ± 0.4
C#C/C=C\CS>>C1=CCCSC=1,61.9 ± 0.4
C=CC/C=C\CS>>C=CCC=C.C=S,55.5 ± 2.1
CO/C([O-])=C1/C(=O)OC(=O)C1CC=O>>CO/C([O-])=C1/C(=O)O[C@@H]2C[C@H]12.O=C=O,65.4 ± 0.6
CO/C([O-])=C1/C(=O)OC(=O)C1CC=O>>CO/C([O-])=C1/C(=O)OC(=O)C1/C=C/O,71.9 ± 0.6
CO/C([O-])=C1/C(=O)OC(=O)C1CC=O>>CO/C([O-])=C1/C(=O)OC(=O)C1C[C]O,86.0 ± 0.6
CS/C=C/CS>>CSCC1CS1,57.1 ± 0.4
CS/C=C/CS>>CS[C@@H]1C[C@H]1S,65.8 ± 2.1
CS/C=C/CS>>CSC/C=C/S,73.5 ± 0.4
CS/C=C/CS>>CS/C=C/C=S.[H][H],83.6 ± 0.4
C=NC(C)(C)CC#CC>>C=C=C(C)CN=C(C)C,33.2 ± 0.6
C=NC(C)(C)CC#CC>>C=C=CC.C=NC(=C)C,62.5 ± 0.6
C=NC(N=O)SCC>>C=N/C=N/O.CC=S,33.1 ± 0.6
C=NC(N=O)SCC>>C#N.CCS/C=N/O,38.1 ± 0.6
C=NC(N=O)SCC>>C/N=C/N=O.CC=S,40.5 ± 0.6
C=NC(N=O)SCC>>C#N.CCS/C=N\O,40.6 ± 0.6
C=NC(N=O)SCC>>CCSC1=NCON1,45.4 ± 0.6
C=NC(N=O)SCC>>C=NC([S-])[N+](=O)CC,51.0 ± 0.6
C[C@@H]1O[C@@]1(C)[C@@H](C)C(=O)Cl>>C/C=C(\C)C(C)OC(=O)Cl,49.3 ± 0.7
C[C@@H]1O[C@@]1(C)[C@@H](C)C(=O)Cl>>C/C(C(=O)Cl)=C(/C)C(C)O,57.9 ± 0.7
C[C@@H]1O[C@@]1(C)[C@@H](C)C(=O)Cl>>C=C([C@@H](C)C(=O)Cl)[C@H](C)O,61.8 ± 0.7
C[C@@H]1O[C@@]1(C)[C@@H](C)C(=O)Cl>>CC(=O)[C@@H](C)[C@@H](C)C(=O)Cl,63.1 ± 2.1
C[C@@H]1O[C@@]1(C)[C@@H](C)C(=O)Cl>>C=C[C@@](C)(O)[C@@H](C)C(=O)Cl,64.5 ± 0.8
C[C@@H]1O[C@@]1(C)[C@@H](C)C(=O)Cl>>C/C(=C(/O)Cl)[C@]1(C)O[C@H]1C,79.6 ± 0.7
CC(=O)Cc1cccc(/C=C/C2CC2)c1>>C=CC/C=C/c1cccc(CC(C)=O)c1,59.5 ± 2.1
C=C=N[C@@H]1C=C[C@H]1S>>C=C=N/C=C/C=C/S,24.1 ± 0.6
C=C=N[C@@H]1C=C[C@H]1S>>C=C/N=C/C=C\C=S,48.2 ± 0.6
C=C=N[C@@H]1C=C[C@H]1S>>CC#N.SC1=CC=C1,53.6 ± 0.6
C=C=N[C@@H]1C=C[C@H]1S>>C=C=NC/C=C\C=S,65.1 ± 0.6
C=C=N[C@@H]1C=C[C@H]1S>>C=C1N[C@H]2C(S)=C[C@@H]12,76.0 ± 0.6
C=C=N[C@@H]1C=C[C@H]1S>>C#C/N=C/C(S)C=C,76.2 ± 0.6
C=CC(C)(CO)SSC>>C/C=C(\C)SSC.C=O,45.7 ± 0.6
C=CC(C)(CO)SSC>>CSS[C@@]1(C)CO[C@@H]1C,71.7 ± 0.6
C=CC(C)(CO)SSC>>CSSC1(C)CCOC1,74.6 ± 0.6
C=CC(C)(CO)SSC>>C=CC(C)(S)CO.C=S,74.7 ± 0.6
C=CC(C)(CO)SSC>>C=CC(C)SSC.C=O,93.9 ± 0.6
C=CC(C)(CO)SSC>>CC1(CO)CCCSS1,94.0 ± 0.7
C/C=C(/CN)C1CSCO1>>C=C/C(=C/CSCO)CN,64.7 ± 0.7
C/C=C(/CN)C1CSCO1>>CC/C(=C/CSC=O)CN,65.0 ± 0.7
C/C=C(/CN)C1CSCO1>>C/C=C(\C=C\SCO)CN,69.5 ± 0.7
C/C=C(/CN)C1CSCO1>>C=C/C(=C/OCSC)CN,71.8 ± 0.8
C/C=C(/CN)C1CSCO1>>C=C([C@@H]1CSCO1)[C@@H](C)N,73.0 ± 2.1
C/C=C(/CN)C1CSCO1>>C/C=C/C1CSCO1.C=N,78.6 ± 2.1
C/C=C(/CN)C1CSCO1>>C[C@@H]1[C@H](CN)[C@H]2CS[C@@H]1O2,108.6 ± 2.1
CCC(C)C[SiH2]C>>C.CC/C=C/[SiH2]C,91.7 ± 2.1
CCC(C)C[SiH2]C>>C.CCC(C)C=[SiH2],97.1 ± 0.5
CCC(C)C[SiH2]C>>C/C=C\C.C[SiH2]C,109.2 ± 0.6